Calculated relative energies of isomers, kJ/mol (gas phase, electronic energies; best shapes found; machine-learned potential)

O=C=C/N=C/Cl < O=C1C=NC1Cl < [C-]#[N+]C(Cl)C=O
0, 12 ± 2, 28 ± 2

---

CNCN=C=C=C=O < C=NC#CC(=O)NC < C=NC#C/C(O)=N\C < CNC1=C=C=NCO1 < C=[N+]=C=C/C([O-])=N/C
0, 5 ± 2, 54 ± 2, 172 ± 2, 189 ± 9

---

FC1=C=C[C@H](F)C2=C[C@@H]12 < FC=C=CC(F)C1=C=C1 < FC#C[C@@H]1[C@H](F)C12C=C2
0, 55 ± 3, 92 ± 3

---

CC(=O)N[C@H]1C=C[C@H](N)C=C1 < CC(=O)N[C@@H]1C=C[C@H]2N[C@H]2C1 < C[C@@H]1N[C@H]2C=CC(N)=C[C@H]2O1 < CC(=N)O[C@@H]1C=CC=C[C@H]1N < CC(=O)N1[C@@H]2C=C[C@@H](N)C[C@@H]21
0, 47 ± 3, 49 ± 3, 62 ± 3, 76 ± 3

---

C#CC1=CCC(OC)C=C1 < C#C[C@H]1C=C[C@@H](OC)C=C1 < C#C[C@@H]1[C@@H]2C=C(OC)C[C@H]12 < C#CC1=C[C@@H]2[C@H](C1)[C@@H]2OC
0, 22 ± 2, 31 ± 2, 44 ± 2

---

N[C@@]1(S)CC=N[C@@H](C(=O)F)C1 ≈ C/C=N\C(CC(N)=S)C(=O)F < [NH3+][C@@]1([S-])CC=N[C@@H](C(=O)F)C1
0, 0, 88 ± 3